Computed barriers and reaction energies (gas phase, electronic energies; relative to separate molecules; products apart, ions in contact; closed-shell steps only)

C=C=C[C:1](N)([N:2]=O)[S:3]C>>C=C=C/[C:1](N)=[N+:2](/[O-])[S:3]C
broken C1-S3; formed N2-S3
activation energy 15.2 ± 0.7 kcal/mol   reaction energy -7.2 ± 0.6 kcal/mol

C=C=C[C:1](N)(N=[O:2])[S:3][CH3:4]>>C=C=C/[C:1](N)=N/[OH:2].[S:3]=[CH2:4]
broken C1-S3, C4-H5; formed O2-H5
activation energy 27.0 ± 0.6 kcal/mol   reaction energy -0.1 ± 0.6 kcal/mol

C=[C:1]=C[C:2](N)(N=O)[S:3][CH3:4]>>C=[CH:1]/C=[C:2](\N)N=O.[S:3]=[CH2:4]
broken C2-S3, C4-H5; formed C1-H5
activation energy 36.5 ± 0.6 kcal/mol   reaction energy 2.7 ± 0.6 kcal/mol

CS[C:3](N=O)([CH:2]=C=[CH2:1])[NH2:4]>>C([CH3:1])#[CH:2].CS[C:3](N=O)=[NH:4]
broken C2-C3, N4-H5; formed C1-H5
activation energy 49.8 ± 0.6 kcal/mol   reaction energy 17.1 ± 0.7 kcal/mol

* * *

C#C[PH:1]NOC.F[C:2]1=C2CN2N=C1>>C#C[P-:1]NOC.F[CH:2]1C=N[N+]2=C1C2
broken P1-H3; formed H3-C2
activation energy 30.9 ± 2.2 kcal/mol   reaction energy 20.5 ± 2.2 kcal/mol

* * *

CC1=[C:1]2C[CH:2]=C[N:3](C2)[CH2:4]1>>CC([C@:1]12C[C@H:2]1C=[N:3]C2)=[CH2:4]
broken N3-C4; formed C1-C2
activation energy 31.4 ± 2.1 kcal/mol   reaction energy -25.6 ± 0.6 kcal/mol

C[C:1]1=C2C[CH:2]=C[N:3](C1)[CH2:4]2>>C[C@@:1]12C[N:3]=C[C@@H:2]1CC2=[CH2:4]
broken N3-C4; formed C1-C2
activation energy 51.9 ± 2.1 kcal/mol   reaction energy -26.8 ± 0.6 kcal/mol

C1=[CH:2]CC2=C([CH3:1])C[N:3]1[CH2:4]2>>C1=[N:3]CC(=[CH2:1])C(=[CH2:4])C[CH2:2]1
broken C1-H5, N3-C4; formed C2-H5
activation energy 53.5 ± 0.6 kcal/mol   reaction energy -27.1 ± 0.6 kcal/mol

C1C([CH3:1])=[C:2]2CN1[CH:4]=[CH:3]C2>>C1C(=[CH2:1])[C@:2]23CN1[CH2:4][C@H:3]2C3
broken C1-H5; formed C2-C3, C4-H5
activation energy 64.1 ± 0.6 kcal/mol   reaction energy 6.9 ± 0.6 kcal/mol

C[C:1]1=[C:2]2CC=CN(C2)[CH2:3]1>>C[C@H:1]1[C@:2]23CC=CN(C2)[C@H:3]13
broken C3-H4; formed C1-H4, C2-C3
activation energy 65.8 ± 0.6 kcal/mol   reaction energy 29.6 ± 0.7 kcal/mol

C[C:1]1=[C:2]2CN(C=C[CH2:3]2)C1>>C[C@@:1]12CN3C=C[C@@H:3]1[C@@H:2]2C3
broken C3-H4; formed C1-C3, C2-H4
activation energy 79.1 ± 0.7 kcal/mol   reaction energy -30.8 ± 0.6 kcal/mol

* * *

C/C=C/C[O:1][CH:2](C)[NH2:3]>>C/C=C/C[OH:1].C[CH:2]=[NH:3]
broken O1-C2, N3-H4; formed O1-H4
activation energy 58.1 ± 0.6 kcal/mol   reaction energy 16.2 ± 0.6 kcal/mol

C/C=C/C[O:1][CH:2](N)[CH3:3]>>C/C=C/C[OH:1].N[CH:2]=[CH2:3]
broken O1-C2, C3-H4; formed O1-H4
activation energy 60.7 ± 0.6 kcal/mol   reaction energy 19.2 ± 0.6 kcal/mol

CC(OC/[CH:2]=[CH:1]/C)[NH2:3]>>C[C@H]1OC[C@@H:2]([CH2:1]C)[NH:3]1
broken N3-H4; formed C1-H4, C2-N3
activation energy 63.9 ± 0.6 kcal/mol   reaction energy -12.6 ± 0.6 kcal/mol

C/C=[CH:1]/[CH2:2][O:3]C(C)N>>CC(N)[OH:3].CC=[C:1]=[CH2:2]
broken C1-H4, C2-O3; formed O3-H4
activation energy 79.7 ± 0.6 kcal/mol   reaction energy 26.1 ± 0.6 kcal/mol

C/C=C/CO[CH:1]([CH3:2])[NH2:3]>>C/C=C/CO[CH:1]=[NH:3].[CH4:2]
broken C1-C2, N3-H4; formed C2-H4
activation energy 88.8 ± 0.6 kcal/mol   reaction energy 9.0 ± 0.6 kcal/mol